Isomers by computed energy, kJ/mol (gas phase, no zero-point energy; best shapes found; machine-learned potential)

| isomer | energy |
|---|---|
| CSC=O | 0 |
| O=CCS | 33 ± 1 |
| C=C(O)S | 58 ± 1 |
| OC1CS1 | 62 ± 1 |
| O/C=C/S | 65 ± 1 |
| OCC=S | 67 ± 1 |
| C=CSO | 107 ± 1 |
| [CH2-]/[S+]=C\O | 222 ± 1 |

| isomer | energy |
|---|---|
| NC1OC=CO1 | 0 |
| N=CO/C=C\O | 5 ± 2 |
| N[C@@H]1O[C@H]1C=O | 35 ± 2 |

| isomer | energy |
|---|---|
| COC1CCC(PC)=N1 | 0 |
| COC1(PC)CCC=N1 | 22 ± 3 |
| CO[C@@]12CC[C@@H](N1)P2C | 59 ± 3 |
| COC1=[PH](C)CCC=N1 | 167 ± 3 |

| isomer | energy |
|---|---|
| C[C@@H]1C=C[C@H]2CN1CP[C@@H]2C | 0 |
| C=CPCN1CCC=CC1C | 76 ± 3 |
| C=NCPC(C)/C=C/C=C/C | 96 ± 3 |
| C[C-]1C=CC2C[NH+]1CPC2C | 192 ± 3 |